Calculated reactions (gas phase, no zero-point energy; relative to separate molecules; from a machine-learned potential, ±0.5 kcal/mol)

O=[C:1]=C(Br)/N=[CH:2]/Cl>>O=[C:1]1C(Br)=N[CH:2]1Cl
formed C1–C2
barrier 29.1 kcal/mol

Cl/[CH:4]=[N:3]/[C:2](Br)=C=[O:1]>>Br[C:2]#C[OH:1].Cl[C:4]#[N:3]
broken C2–N3, C4–H5; formed O1–H5
barrier 80.6 kcal/mol

CN1[BH:3][NH:4]1.F[C:1]1=N[C:2]1(F)Br>>CN1[BH-:3]2[C:1](F)=N[C:2](F)(Br)[NH+:4]12
broken C1–C2; formed C1–B3, C2–N4
barrier 23.2 kcal/mol